Isomers, calculated energies in eV (gas phase, no zero-point energy; best shapes found; machine-learned potential, ±0.02 eV)

CC(C)NOC(=O)O  0.00
CC(CC(=O)O)NO  0.10
CC1CC(O)(O)ON1  0.38
C=CCC(O)(O)ON  1.06

Cn1cccc1Cl  0.00
CC1=NC(Cl)C=C1  0.25
CC1C=CN=C1Cl  0.33
CC1(Cl)C=CC=N1  0.34
CC1=NC=CC1Cl  0.37
Cc1cccn1Cl  0.95